Computed activation energies (gas phase, electronic energies; relative to separate molecules; closed-shell steps only; ±3 kJ/mol)

CN(S)O[PH2:1].OC[C:3](CBr)=[CH2:2]>>CN(S)O[PH:1][C:3](CO)(CBr)[CH3:2]
broken P1–H4; formed P1–C3, H4–C2
barrier 111 kJ/mol

CN(S)O[PH2:1].OC[C:3](CBr)=[CH2:2]>>CN(S)O[PH:1][CH2:2][CH:3](CO)CBr
broken P1–H4; formed P1–C2, H4–C3
barrier 124 kJ/mol

CN(OP)[SH:1].OC[C:3](CBr)=[CH2:2]>>CN(OP)[S:1][CH2:2][CH:3](CO)CBr
broken S1–H4; formed S1–C2, H4–C3
barrier 164 kJ/mol

---

CC1(P)[S:1][C:2]1=O.CCO/C=C\[NH2:3]>>CCO/C=C\[NH2+:3][C:2](=O)C(C)(P)[S-:1]
broken S1–C2; formed C2–N3
barrier 21 kJ/mol

CC1(P)S[C:1]1=[O:2].CCO/C=C\[NH2:3]>>CCO/C=C\[NH:3][C@@:1]1([OH:2])S[C@@]1(C)P
broken N3–H4; formed C1–N3, O2–H4
barrier 122 kJ/mol

---

CN/C=C/[C:1](C)([OH:2])[N:3](C)C>>CN/C=C/[C:1](C)=[O:2].C[NH:3]C
broken C1–N3, O2–H4; formed N3–H4
barrier 154 kJ/mol

CN/[CH:1]=C/[C:2](C)(O)[N:3](C)[CH3:4]>>CN[CH2:1]/C=[C:2](\C)O.C[N:3]=[CH2:4]
broken C2–N3, C4–H5; formed C1–H5
barrier 251 kJ/mol

CN(C)C(C)(O)/[CH:2]=C/[NH:1]C>>CN(C)C(C)(O)[CH2:2]/C=[N:1]/C
broken N1–H3; formed C2–H3
barrier 269 kJ/mol

CN(C)C(C)(O)/[CH:2]=C/[NH:1]C>>CN(C)C(C)(O)/[C-:2]=C/[NH2+:1]C
broken C2–H3; formed N1–H3
barrier 298 kJ/mol

---

CC1=[C:1](F)O[CH2:2][C:3](=O)[O:4]1>>CC([CH:1](F)O[CH:2]=[C:3]=O)=[O:4]
broken C2–H5, C3–O4; formed C1–H5
barrier 300 kJ/mol

CC1=C(F)O[CH2:1]C(=[O:2])O1>>CC1=C(F)O[CH:1]=C([OH:2])O1
broken C1–H3; formed O2–H3
barrier 310 kJ/mol

FC1=[C:2]([CH3:1])[O:4]C(=[O:3])CO1>>FC(OCC([OH:3])=[O:4])=[C:2]=[CH2:1]
broken C1–H5, C2–O4; formed O3–H5
barrier 336 kJ/mol

---

CON1[S:1][CH:2](C)[O:3][C:4]1=O>>CON([S-:1])[C:4]#[O+].C[CH:2]=[O:3]
broken S1–C2, O3–C4
barrier 230 kJ/mol

---

CO[C@@:1]1([NH2:2])[CH2:3][C@@H:4]1[Cl:5]>>CO[C:1](=[NH:2])[CH:4]=[CH2:3].[ClH:5]
broken C1–C3, N2–H6, C4–Cl5; formed Cl5–H6
barrier 130 kJ/mol

C[O:1][C@@:2]1([NH2:3])C[C@@H]1Cl>>C[OH:1].ClC1C[C:2]1=[NH:3]
broken O1–C2, N3–H4; formed O1–H4
barrier 277 kJ/mol

CO[C@]1([NH2:1])[CH2:2][C@H:3]1[Cl:4]>>COC1([NH2:1])[CH:2]=[CH:3]1.[ClH:4]
broken N1–H5, C2–H6, C3–Cl4; formed N1–H6, Cl4–H5
barrier 289 kJ/mol

C[O:1][C@@:2]1(N)[C@H](Cl)[CH2:3]1>>C[OH:1].N[C:2]1=[CH:3]C1Cl
broken O1–C2, C3–H4; formed O1–H4
barrier 317 kJ/mol